Isomers by computed energy, eV (gas phase, electronic energies; best shapes found)

isomer,energy
CCC(N)O[SiH2]C,0.00
C[SiH2]OCC(C)N,0.23 ± 0.02
C[SiH2]OCCCN,0.38 ± 0.02

---

isomer,energy
CC1=NSN(O)C1,0.00
C=C1CN(O)SN1,0.60 ± 0.02
C/C(CN=O)=N/S,0.90 ± 0.02
C=C(C)N=S=NO,1.12 ± 0.02
CC12CN(O1)SN2,1.12 ± 0.02
CC1CN([O-])[S+]=N1,1.22 ± 0.09

---

isomer,energy
[BH3-]C1=[N+](C)CC(C)C1,0.00
BC1CCCCN1C,0.21 ± 0.02
[BH3-]C(CC=C)=[N+](C)C,1.13 ± 0.02
BC(CC=C)N(C)C,1.27 ± 0.02
BC[C@@H]1C[C@@H]1N(C)C,1.31 ± 0.02

---

isomer,energy
N/N=C\OCCC(=O)O,0.00
N=N[C@@H]1OCC[C@@H](O)O1,0.97 ± 0.03
N=NC(O)OCCC=O,1.26 ± 0.03